Loss of methanethiol: 5 computed examples (gas phase, no zero-point energy; products apart; closed-shell steps only; ±0.6 kcal/mol)

(reaction energy; kcal/mol)
CC[C@]1(C)CCC[C@@H]1SC | CCC1(C)C=CCC1.CS | 20.9
C=C(CCSC)ON | C=CC(=C)ON.CS | 21.1
C#CC(C)(NN)SC | C#C/C(C)=N\N.CS | 7.6
O=C[C@H](O)[C@H](O)CS | CS.O=CC(O)C=O | 18.8
C=N[C@H](C)[C@H](C)SC | C=N/C(C)=C\C.CS | 18.8